Calculated reactions (gas phase, electronic energies; ±0.6 kcal/mol)

C=NC(=O)CC(N)=O

| product | barrier (kcal/mol) |
|---|---|
| C=C(N)OCN=C=O | 29.9 |
| C=NC(=O)CC(=N)O | 46.8 |
| C=NC(=C)O.N=C=O | 46.9 |
| N=C1CC(=O)NCO1 | 52.5 |
| C=NC(=O)/C=C(\N)O | 55.0 |

COCCC(=O)/N=C\C(C)=O

| product | barrier (kcal/mol) |
|---|---|
| C=C1C=NC(O)(CCOC)O1 | 50.6 |
| C=C(O)/C=N\C(=O)CCOC | 71.2 |

N#CCC(=O)/N=C\CCl

| product | barrier (kcal/mol) |
|---|---|
| N#CC/C(O)=N/C=C/Cl | 32.5 |